Easiest reactions found, calculated (gas phase, no zero-point energy; reactants and products apart; closed-shell steps only)

product, barrier, reaction energy (kcal/mol)

**N#CC1=C=C(O)OCC1**
N#CC1=CC(=O)OCC1	16.5 ± 0.6	-53.5 ± 0.6  ([1,3] hydrogen shift)
N#CC(=C=C=O)CCO	46.2 ± 0.6	-5.5 ± 0.6
N#CC(C#CO)CC=O	64.2 ± 0.6	+2.4 ± 0.6
**C1=CSNO1**
N=[S+]/C=C\[O-]	10.8 ± 0.4	-24.3 ± 0.4  (ring opening)
**CCC(=O)CO/C=C1/NO1**
CCC(=O)COC1NC1=O	10.3 ± 2.1	-49.5 ± 0.7  ([1,3] shift of a group)
CCC(=O)CO[C@H]1[C@@H]2ON12	67.2 ± 0.7	+8.6 ± 0.7
**CC(=N)C(N)=O.CC(Cl)CBr**
C[C@@](Cl)(CBr)[C@@](C)(N)C(=N)O	64.7 ± 0.8	+3.5 ± 0.8
CC(=N)[C@](N)(O)[C@H](Br)[C@@H](C)Cl	67.5 ± 0.8	+6.0 ± 0.8  (addition)
C/C(N[C@H](Br)[C@@H](C)Cl)=C(/N)O	91.3 ± 0.8	+10.0 ± 0.8  (addition)
**C/C(N=N)=C(\N)CO**
C[C@H](N=N)[C@@]1(N)CO1	59.0 ± 0.6	+17.9 ± 0.6
C=C(N)C(C)=[N+]=[N-].O	66.0 ± 2.1	+9.4 ± 0.6  (loss of water)
CC1=NN[C@H](O)[C@@H]1N	67.3 ± 0.6	-17.2 ± 0.6
C/C(=N\N)C(=N)CO	75.0 ± 0.6	-6.7 ± 0.6  ([1,5] hydrogen shift)
C/C=C(\N)CO.N#N	75.2 ± 2.1	-44.8 ± 0.6  (loss of nitrogen)
**CC/C=N/C1CC1**
CCC1CCC=N1	49.5 ± 2.1	-25.2 ± 0.5  ([1,3] shift of a group)
C/C=C/N=C/CC	62.8 ± 2.1	-10.3 ± 0.5
C=CC/N=C/CC	63.1 ± 2.1	-3.5 ± 0.5
C/C=C/NC1CC1	70.0 ± 0.5	+5.2 ± 0.5  ([1,3] hydrogen shift)
C/C=C\N=C\CC	82.9 ± 0.5	-10.5 ± 0.5
**CCC#C/C(=C\O[SiH3])SO**
CCC1=C=C(SO)CO[SiH2]1	62.4 ± 0.7	-5.7 ± 0.7
**C=C1OCC(C)(C)C(=C)O1**
C#CC(C)(C)COC(C)=O	64.8 ± 0.4	-3.4 ± 0.4
C=C1OC(=O)CCC1(C)C	74.8 ± 2.0	-31.9 ± 0.4  ([1,3] shift of a group)
C#CC(C)(C)COC(=C)O	77.5 ± 0.4	+22.5 ± 0.4
C=C1O[C@]2(C)C[C@@]1(C)CO2	80.8 ± 0.4	-19.3 ± 0.4
C#COCC(C)(C)C(=C)O	81.1 ± 0.4	+36.1 ± 0.4
C#COCC(C)(C)C(C)=O	83.6 ± 0.4	+25.3 ± 0.4
C#COC(=C)C(C)(C)CO	85.8 ± 0.4	+39.5 ± 0.4